Isomers by computed energy, kcal/mol (electronic energies, gas phase; best shapes found)

isomer,energy
O=C1CC/C1=C1/CS1,0.0
CC[C@]12C(=O)[C@H]1C2=S,11.9 ± 0.6
CCC1=C(C=S)C1=O,15.9 ± 0.6
CCC(=C=O)C1=CS1,23.7 ± 0.6
CCC1=[C-][O+]=CC1=S,43.9 ± 2.1

isomer,energy
C/C=C(\C)C(=O)Br,0.0
C=C/C(C)=C(/O)Br,18.8 ± 0.5
C=C/C(C)=C(\O)Br,19.2 ± 0.5
CC1=C(Br)OC1C,33.4 ± 0.5

isomer,energy
C/C(O)=C(/C=S)CS,0.0
CC1(O)SC12CSC2,9.5 ± 0.6
C=C(C=S)C(C)(O)S,14.1 ± 0.6
CC(O)(S)C1=CSC1,15.3 ± 0.6

isomer,energy
NC(=O)C#CCO,0.0
C=C=C(O)C(=N)O,4.8 ± 0.5
N=C(O)C#CCO,11.1 ± 0.5
N=C=C=C(O)CO,21.5 ± 0.5
NC(O)=C=C=CO,26.4 ± 0.5
NC(O)=C=C1CO1,39.3 ± 0.5

isomer,energy
C=C1OC[C@H]2SC[C@@H]12,0.0
C=C1OCC(S)C1=C,1.1 ± 0.6
C=CC(=C)OCC=S,18.9 ± 0.6
C=CSCC1CC1=O,27.5 ± 0.6

isomer,energy
CC(=O)CCS(C)=O,0.0
C=C(O)CCS(C)=O,9.4 ± 0.6
C/C(O)=C\CS(C)=O,10.9 ± 0.6
[CH2-][S+]1CCC(C)(O)O1,20.5 ± 0.6
CC(=O)C[CH-][S+](C)O,26.8 ± 0.6
[CH2-][S+](O)CCC(C)=O,28.9 ± 0.6
C[S+]1[CH-]CC(C)(O)O1,34.0 ± 0.6
C=C([O-])CC[S+](C)O,52.3 ± 0.6